Computed reactions, easiest found (gas phase, electronic energies; products apart)

reactant: CC1CON(CO)S1
product: CC(C[O-])/[S+]=N/CO
barrier: 159 ± 9 kJ/mol
reaction energy: 149 ± 9 kJ/mol

reactant: CC1CON(CO)S1
product: CC(CO)S/N=C/O
barrier: 209 ± 2 kJ/mol
reaction energy: -167 ± 2 kJ/mol

reactant: CC1CON(CO)S1
product: CC1COCN(O)S1
barrier: 286 ± 2 kJ/mol
reaction energy: -22 ± 2 kJ/mol

reactant: CPC1CON1
product: C=O.CPC=N
barrier: 152 ± 9 kJ/mol
reaction energy: -114 ± 2 kJ/mol

reactant: CPC1CON1
product: C1=NOC1.CP
barrier: 245 ± 2 kJ/mol
reaction energy: 59 ± 2 kJ/mol